Isomers by computed energy, kcal/mol (gas phase, no zero-point energy; best shapes found; ±0.6 kcal/mol)

| isomer | energy |
|---|---|
| SC=C=C1OC=NS1 | 0.0 |
| C#CC(=S)S/N=C\O | 5.8 |
| C#CC1(S)OC=NS1 | 7.4 |
| C#CC(=S)O/C=N\S | 16.4 |
| C#CC12OCN=S1S2 | 29.5 |

| isomer | energy |
|---|---|
| C/N=C(\C)NC=O | 0.0 |
| CN/C(C)=N/C=O | 0.1 |
| C=C(/N=C\O)NC | 17.2 |

| isomer | energy |
|---|---|
| CCSC(C)=O | 0.0 |
| OC1CCSC1 | 6.3 |
| CC(=O)CCS | 6.8 |
| CC1(O)CCS1 | 15.3 |
| C=C(O)CCS | 18.6 |

| isomer | energy |
|---|---|
| C=C1[BH-](C#[O+])C(C)=CCC1=S | 0.0 |
| CC#CCC1=C(C)B(C=O)S1 | 32.4 |
| C=C=C1CC2=[S+][BH-](C=O)C2C1 | 38.8 |
| C=C(BC=O)C(=S)CC#CC | 45.9 |

| isomer | energy |
|---|---|
| O=C1C=NC=C(Cl)C1 | 0.0 |
| O=C1C(Cl)=CN2CC12 | 16.9 |
| O=C1[C@H]2C[C@]1(Cl)C=N2 | 23.1 |

| isomer | energy |
|---|---|
| C/C(COCC(=O)CCl)=N\F | 0.0 |
| C=C1COCC(Cl)(N(C)F)O1 | 10.9 |
| C=C1COCC(C)(N(F)Cl)O1 | 30.9 |
| CC(=O)CO/C=C(/C)N(F)Cl | 32.1 |
| CC(=O)CO/C=C(\C)N(F)Cl | 32.1 |
| C=C(C)OC(C)(C=O)N(F)Cl | 33.9 |
| C=C(COCC(C)=O)N(F)Cl | 36.6 |

| isomer | energy |
|---|---|
| Cl/C=C\BCCCl | 0.0 |
| BC(CCl)C(=C)Cl | 12.2 |
| BC(/C=C\Cl)CCl | 13.9 |

| isomer | energy |
|---|---|
| NCC1N/C1=C/C=O | 0.0 |
| NCC(N)C#CC=O | 0.1 |
| N[C@H]1C(=C=CO)[C@H]1N | 25.6 |
| NCC1NC1=C=CO | 27.3 |

| isomer | energy |
|---|---|
| C=CB(C)CN[SiH3] | 0.0 |
| C=CN([SiH3])CBC | 9.5 |
| CB1CN([SiH3])C1C | 10.9 |
| C=BC(C)N(C)[SiH3] | 33.7 |

| isomer | energy |
|---|---|
| CC[C@H]1N[C@](C)(N)[C@H](C)O1 | 0.0 |
| CC/C=N/[C@](C)(N)[C@H](C)O | 6.7 |
| C/C=C/N[C@](C)(N)[C@H](C)O | 11.7 |